Computed reactions, easiest found (electronic energies, gas phase; closed-shell steps only; ±0.6 kcal/mol)

# C=C(O)C1=C2CP2C1
* C=C(O)C(=C)C1=PC1, activation energy 17.5 kcal/mol, reaction energy -35.5 kcal/mol
* OC1=C2CP3CC23C1, activation energy 18.5 kcal/mol, reaction energy -16.9 kcal/mol

# O/C=C1\C=NCCN1
* OCC1=CN=CCN1, activation energy 63.3 kcal/mol, reaction energy -2.2 kcal/mol
* OCC1=NCCN=C1, activation energy 63.3 kcal/mol, reaction energy -5.2 kcal/mol
* O=CC1=CNCCN1, activation energy 76.8 kcal/mol, reaction energy -15.7 kcal/mol
* C=NC/C(=C\O)N=C, activation energy 81.6 kcal/mol, reaction energy 17.8 kcal/mol